Isomers, calculated energies in kJ/mol (gas phase, electronic energies; best shapes found; machine-learned potential, ±2 kJ/mol)

O=C1[C@@H]2CCC[C@H]1SC2 < C[C@@]12CCC[C@@H](S1)C2=O < C=C1CCCC(S)C1=O < C=C1CCCC(S)=C1O < C=C1CCC[C@@H]2S[C@]12O < C=C(C=O)CCCC=S < C=C(CCC)C(=O)C=S < CC(=C=O)CCCC=S < O=C1[C@@H]2CCC[C@@H]1SC2
0, 50, 64, 67, 98, 153, 154, 166, 294

C=C(C(C)=N)C(C)=O < CC(=O)C1=C(C)NC1 < CC1=NC/C1=C(/C)O < CC1=NC/C1=C(\C)O < CC(=N)C1=C(C)OC1 < C=C1NC/C1=C(\C)O
0, 50, 71, 74, 83, 97

C=C1[C@@H](CC)CCC[C@H]1C < CCC1CCCC1=C(C)C < C=C1C(CC)CCC1(C)C < C=C(C)[C@@H]1CCC[C@@H]1CC < C=C(C)C(=C)C(CC)CC
0, 9, 10, 25, 77

O=C/C=C/CCC=O < C[C@@H]1C=C[C@@H](C=O)O1 < C=C/C=C/OCC=O < C=COC(C=C)C=O < C=CO/C(C=C)=C/O
0, 9, 88, 92, 115

C=C/C(C#CC)=C\F < C=CC#CC(F)C=C < C#CC#CC(C)CF < C#CC#CC(F)CC < C=C=C1/C(=C\C)C1F < C=C=C=C1[C@@H](C)[C@@H]1F
0, 39, 68, 70, 134, 139

O=C1CCC[C@@H]2CC[C@H]12 < C[C@@H]1C[C@H]2CC[C@@H]2C1=O < CCCC1CC=C1C=O < CCCC1CCC1=C=O
0, 96, 107, 115